Lowest calculated barriers found (electronic energies, gas phase; products apart; machine-learned potential)

{
  "reactant": "BrC1CC2=C1OCC2",
  "reactions_kcal_mol": [
    {
      "product": "C=C1CCO/C1=C\\Br",
      "barrier": 28.9,
      "reaction_energy": -23.3,
      "error": 0.6,
      "type": "ring opening"
    },
    {
      "product": "Br[C@H]1C[C@@H]2C[CH-][O+]=C21",
      "barrier": 71.9,
      "reaction_energy": 36.2,
      "error": 2.1,
      "type": "hydrogen shift"
    },
    {
      "product": "BrC1CC2=C1[OH+]C[CH-]2",
      "barrier": 80.3,
      "reaction_energy": 63.6,
      "error": 0.6,
      "type": "hydrogen shift"
    }
  ]
}

---

{
  "reactant": "COOC(Cl)NCO",
  "reactions_kcal_mol": [
    {
      "product": "COO/C=N\\CO.Cl",
      "barrier": 17.8,
      "reaction_energy": 15.1,
      "error": 0.6,
      "type": "loss of hydrogen chloride"
    },
    {
      "product": "C=O.COOC(N)Cl",
      "barrier": 49.3,
      "reaction_energy": 17.6,
      "error": 0.6,
      "type": "loss of formaldehyde"
    }
  ]
}

---

{
  "reactant": "O=C(F)/C(Cl)=C1/CP=C1F",
  "reactions_kcal_mol": [
    {
      "product": "FC1=C(Cl)[C@]23CP2[C@]3(F)O1",
      "barrier": 39.4,
      "reaction_energy": 24.7,
      "error": 0.7
    },
    {
      "product": "C=PC(F)=C=C(Cl)C(=O)F",
      "barrier": 47.4,
      "reaction_energy": 25.0,
      "error": 0.7,
      "type": "ring opening"
    },
    {
      "product": "O=C(F)/C(Cl)=C1/[C@H]2P[C@@]12F",
      "barrier": 84.0,
      "reaction_energy": 35.8,
      "error": 2.1
    },
    {
      "product": "O=C(F)C1(F)C23CP12=C3Cl",
      "barrier": 95.9,
      "reaction_energy": 56.6,
      "error": 2.1
    },
    {
      "product": "O=C(F)/C(Cl)=C1/C=PC1F",
      "barrier": 105.5,
      "reaction_energy": 2.0,
      "error": 2.2,
      "type": "[1,3] hydrogen shift"
    }
  ]
}